Easiest reactions found, calculated (gas phase, electronic energies; products apart; closed-shell steps only)

From CCC12C=CNC1=CC2
→ C=Cc1[nH]ccc1CC: barrier 19.1 ± 0.7 kcal/mol, ΔE -46.7 ± 0.7 kcal/mol  (ring opening)
→ CCC12C=CN=C1CC2: barrier 75.1 ± 0.6 kcal/mol, ΔE -13.6 ± 0.6 kcal/mol

From NC(=O)[C@H]1CC=C=C[C@@H]1F
→ N=C(O)[C@H]1CC=C=C[C@@H]1F: barrier 47.3 ± 0.7 kcal/mol, ΔE 12.9 ± 0.7 kcal/mol  ([1,3] hydrogen shift)
→ NC(=O)C1CC=CC=C1F: barrier 57.6 ± 0.7 kcal/mol, ΔE -42.6 ± 0.7 kcal/mol
→ F.NC(=O)C1C=C=C=CC1: barrier 80.1 ± 0.7 kcal/mol, ΔE 37.4 ± 0.7 kcal/mol  (loss of hydrogen fluoride)
→ FC1C=C=CCC1.N=C=O: barrier 87.2 ± 0.7 kcal/mol, ΔE 17.3 ± 0.7 kcal/mol  (loss of isocyanic acid)
→ N[C@H]1O[C@@H]2C#CC[C@H]1[C@H]2F: barrier 90.7 ± 0.7 kcal/mol, ΔE 37.8 ± 0.7 kcal/mol

From B[C@]1(OC)C[C@]1(C)C=S
→ CO[C@]12[BH2-][S+]=C[C@@]1(C)C2: barrier 6.0 ± 0.6 kcal/mol, ΔE -16.3 ± 0.6 kcal/mol  (ring closure (ring of 5))
→ CO[C@]1(C)[BH2-][C@@]1(C)C#[S+]: barrier 53.5 ± 2.1 kcal/mol, ΔE -2.6 ± 0.6 kcal/mol

From CCCC(C)C(=O)CBr
→ CCCC(C)CC(=O)Br: barrier 77.1 ± 0.6 kcal/mol, ΔE -7.1 ± 0.6 kcal/mol
→ C[C@H]1CCC[C@@]1(O)CBr: barrier 79.5 ± 0.6 kcal/mol, ΔE -3.8 ± 0.6 kcal/mol
→ CCCCC.O=C=CBr: barrier 88.3 ± 0.6 kcal/mol, ΔE 35.0 ± 0.6 kcal/mol
→ C[C@H]1C[C@H](C)[C@@H](CBr)O1: barrier 90.2 ± 2.1 kcal/mol, ΔE -0.1 ± 0.6 kcal/mol
→ CBr.CCCC(C)=C=O: barrier 91.7 ± 0.6 kcal/mol, ΔE 27.4 ± 0.6 kcal/mol  (loss of bromomethane)
→ C=C(C)C(=O)CBr.CC: barrier 97.7 ± 0.6 kcal/mol, ΔE 20.6 ± 0.6 kcal/mol  (loss of ethane)